Loss of water, calculated barrier and reaction energy (gas phase, electronic energies; products apart; closed-shell steps only)

barrier, reaction energy in eV
NC1=C(CO)CCC=C1Cl | C=C1CCC=C(Cl)C1=N.O | 1.67 ± 0.03 | 0.30 ± 0.03
C/C(NO)=C(\P)CN | CC(=N)/C(P)=C/N.O | 1.78 ± 0.09 | -1.52 ± 0.02
CNC(C)(C=N)C(O)(O)CBr | CNC(C)(C=N)C(=O)CBr.O | 2.09 ± 0.03 | 0.52 ± 0.03
CO/C(=C/N)C(C)O | C/C=C(\C=N)OC.O | 2.10 ± 0.03 | 0.25 ± 0.02
C[C@@H](S)CS[C@H](N)O | CC(S)CSC=N.O | 2.52 ± 0.03 | 0.40 ± 0.02
C#C[C@@H](CC)[C@@](C)(N)O | C#CC(CC)C(=C)N.O | 2.58 ± 0.03 | 0.71 ± 0.03
C[C@@H](CCl)C[C@H](C)O | C/C=C/C(C)CCl.O | 3.06 ± 0.02 | 0.57 ± 0.02
C=C/C=C(/C=O)CO | C=C=CC(=C)C=O.O | 3.15 ± 0.01 | 1.18 ± 0.01
CN(C)SC(C)(C)O | C=C(C)SN(C)C.O | 3.26 ± 0.02 | 0.73 ± 0.02
CC[C@@](O)(Br)[C@@H](O)CO | CCC(O)(Br)/C=C/O.O | 3.48 ± 0.03 | 0.52 ± 0.03